Addition, calculated (electronic energies, gas phase; relative to separate molecules; closed-shell steps only)

(barrier, reaction energy; kcal/mol)
- CC(=O)CN=S.CC1CC=NN1 → CC(=O)CNS[C@H]1C[C@H](C)N=N1: 9.2 ± 2.2, -36.1 ± 2.2
- CC(Cl)CS.O=C1SCC1=S → OC1=C(SCC(Cl)CS)CS1: 55.8 ± 0.8, -2.3 ± 0.8
- CC(=O)SC=O.N#C[C@H]1O[C@H]1Br → C[C@@](O)(N=C=C1O[C@H]1Br)SC=O: 51.2 ± 0.8, +34.7 ± 0.8
- C=CSNNC.O=C(Br)C1CO1 → CNNSCCO/C(Br)=C1\CO1: 56.7 ± 0.8, +15.7 ± 0.8
- CC(=N)ON.CNC(C)CS → C[C@H](CS)N(C)[C@](C)(N)ON: 42.2 ± 0.8, -7.2 ± 0.8
- C=CC(=O)N=C.C[C@H](N)[C@@H](O)F → C=C[C@@](O)(N=C)N[C@@H](C)[C@@H](O)F: 32.5 ± 0.8, -2.6 ± 0.8
- C/C=C(\F)S.ClC1C=CN1 → C[C@H](C(F)=S)[C@@H]1CN[C@@H]1Cl: 18.9 ± 0.7, -39.9 ± 0.7
- CC(C)(S)Br.O=CPC1CS1 → CC(C)(Br)S[C@H](O)P[C@H]1CS1: 30.6 ± 0.8, -16.7 ± 0.8
- C1N=NC2=NC12.O=COC(=O)F → O=C(F)O[C@H](O)N1N=C[C@H]2N=C21: 40.8 ± 0.8, -16.3 ± 0.8
- N#CC1C[SiH2]1.NN=C=C1CC1 → N/N=C/C1(N=C=C2C[SiH2]2)CC1: 43.1 ± 0.8, -15.8 ± 0.8